Loss of methane, calculated barrier and reaction energy (gas phase, electronic energies; products apart; closed-shell steps only)

barrier, reaction energy in eV
CC(=O)C/C(=N/O)P(C)C | C.C/P=C(\CC(C)=O)N=O | 2.80 ± 0.03 | 1.59 ± 0.09
COCC/C(C)=N/O | C.COCCC#[N+][O-] | 3.36 ± 0.02 | 1.36 ± 0.02
CCC/C(CN=O)=C(\C)N | C.CCCC(=C=N)CN=O | 4.64 ± 0.09 | 1.27 ± 0.03
CC/C(C)=C(/N)S | C.C=C(C)C(N)=S | 2.60 ± 0.02 | 0.12 ± 0.02
CC(C)(O)NSN | C.C/C(O)=N/SN | 4.03 ± 0.02 | 0.33 ± 0.02
CC(=O)[C@@H](Cl)C[C@H](C)O | C.CC(=O)C(Cl)CC=O | 4.35 ± 0.03 | 0.53 ± 0.03
C/C=N\O | C.C#[N+][O-] | 3.48 ± 0.01 | 1.37 ± 0.01
C/C(C#N)=N\O | C.N#CC#[N+][O-] | 3.55 ± 0.02 | 1.52 ± 0.02
C[C@@H]1CC[C@@H](SN)C(Br)=C1Cl | C.NSC1=C(Br)C(Cl)=CCC1 | 3.64 ± 0.03 | 0.86 ± 0.03
CC=C=C(C)[Si](C)(O)CO | C.CC=C=C(C)[Si](=O)CO | 2.98 ± 0.03 | 1.63 ± 0.03
C/C(CCl)=N\O | C.[O-][N+]#CCCl | 3.49 ± 0.02 | 1.56 ± 0.02
CC(C)=C(C#CCl)C1(C)CC1 | C.C=C(C)C(C#CCl)=C1CC1 | 3.89 ± 0.03 | 1.32 ± 0.03
C/C(Cl)=N\O | C.[O-][N+]#CCl | 3.65 ± 0.02 | 1.94 ± 0.02
CC(=O)/C(C)=N\O | C.CC(=C=O)N=O | 3.12 ± 0.02 | 1.47 ± 0.02
COC[Si@@](C)(Cl)[C@H](C)N | C.COC[Si](C)(Cl)C=N | 3.54 ± 0.09 | 0.87 ± 0.03
C#C[C@@H]1C[C@](C)(O)CO1 | C.C#CC1CC(=O)CO1 | 3.88 ± 0.02 | 0.45 ± 0.02
CC/C=C(\CBr)C1(CO)CO1 | C.C=C/C(=C\Br)C1(CO)CO1 | 3.59 ± 0.09 | 0.91 ± 0.03
[BH3-][O+](C)CC=O | BOCC=O.C | 2.72 ± 0.02 | -1.65 ± 0.02
CC(=O)/C(Cc1ccncc1)=N\O | C.O=C=C(Cc1ccncc1)N=O | 3.14 ± 0.04 | 1.55 ± 0.04
C=C(N(C)C)C(C)(O)SC | C.C=C(C(=O)SC)N(C)C | 3.92 ± 0.03 | -0.07 ± 0.03
C/C(=N\O)S(C)(=O)=O | C.CS(=O)([O-])=C=[N+]=O | 3.68 ± 0.02 | 1.67 ± 0.02
CC/C(S)=N\O | C.C=C(S)N=O | 3.52 ± 0.02 | 1.47 ± 0.02